Easiest reactions found, calculated (gas phase, no zero-point energy; reactants and products apart; closed-shell steps only)

product, barrier, reaction energy (kcal/mol)

Start: C#Cc1ccc(C(F)(F)F)cc1.O=CO
C=C(OC=O)c1ccc(C(F)(F)F)cc1	33 ± 1	-26 ± 1  (addition)
Start: Br.C#CN
Br.C=C=N	10 ± 1	-14 ± 1
C=C(N)Br	10 ± 1	-37 ± 1  (addition)
Start: C#Cc1ccc(N)cc1.F
C=C(F)c1ccc(N)cc1	47 ± 1	-26 ± 1  (addition)
Nc1ccc(/C=C/F)cc1	52 ± 1	-23 ± 1  (addition)
C#CC1=CC=C(N)CC1F	57 ± 1	17 ± 1  (addition)
C#C[C@@H]1C=CC(N)=C[C@H]1F	59 ± 1	24 ± 1  (addition)
C#CC1=CC=C(N)C(F)C1	63 ± 1	17 ± 1  (addition)
C#CC1(F)C=CC(N)=CC1	68 ± 1	26 ± 1  (addition)
Start: N#CCC(=O)CCC=O
N#C/C=C1\CCC(O)O1	45 ± 1	-1 ± 1
N#C/C=C1/CCC(O)O1	47 ± 1	0 ± 1
N#CCC1=CCC(O)O1	47 ± 1	5 ± 1
O=C1C=C=NC(O)CC1	50 ± 1	28 ± 1
N=C1CC(=O)CC=CO1	65 ± 1	9 ± 1
N#CCC(=O)C/C=C/O	73 ± 1	10 ± 1  ([1,3] hydrogen shift)
N#CC/C(O)=C/CC=O	74 ± 1	9 ± 1  ([1,3] hydrogen shift)
C=C=N.O=C=CCC=O	78 ± 1	55 ± 1
N#CCC(=O)C/C=C\O	78 ± 1	8 ± 1  ([1,3] hydrogen shift)
Start: BC.C#Cc1ccccc1
C=C(BC)c1ccccc1	-2 ± 1	-48 ± 1  (addition)
CB/C=C/c1ccccc1	-2 ± 1	-53 ± 1  (addition)
C#CC1=CC(BC)C=CC1	40 ± 1	0 ± 1  (addition)
Start: C#C[C@@H](C)CC[C@H]1CC1=S
C#CC(C)CCC(C)=C=S	63 ± 2	-15 ± 1
Start: C#CP(C)C.C=[N+](C)[O-]
CN1CC=C(P(C)C)O1	11 ± 1	-44 ± 1  ([3+2] cycloaddition)
C#CP(C)(C)=O.C=NC	37 ± 1	-62 ± 1  (substitution at oxygen)
C#CCN(C)OP(C)C	82 ± 1	-25 ± 1
Start: OB(O)c1cccc(CCl)c1
OB1OC12C=C(CCl)C=CC2	78 ± 1	65 ± 1
OB1OC12C=CC=C(CCl)C2	83 ± 1	64 ± 1
OB(O)C1=C/C(=C/Cl)C=CC1	98 ± 1	28 ± 1  ([1,5] hydrogen shift)
Start: C#CNC(C)=O.C=P(C)(C)C
CC(=O)NC1=CP(C)(C)(C)C1	20 ± 1	-35 ± 1  ([2+2] cycloaddition)
Start: C#CO.O=CO
O=C=CC(O)O	13 ± 1	-31 ± 1  (addition)
C=C(O)OC=O	21 ± 1	-41 ± 1  (addition)
C#COC(O)O	29 ± 1	0 ± 1  (addition)
O=CO/C=C/O	36 ± 1	-32 ± 1  (addition)
O=COC[C]O	40 ± 1	5 ± 1  (addition)
OC1=CC(O)O1	47 ± 1	-17 ± 1  ([2+2] cycloaddition)
Start: CO/C(N=C=C=O)=C(\C)NN
CC1(NN)CO/C1=N\C=C=O	39 ± 2	-27 ± 1
Start: Cc1ccc(C(=O)CCC(=O)S(C)(=O)=O)cc1
C=S(=O)(O)C(=O)CCC(=O)c1ccc(C)cc1	65 ± 1	45 ± 1  ([1,3] hydrogen shift)